Hydrogen shift, calculated barrier and reaction energy (gas phase, no zero-point energy; closed-shell steps only; from a machine-learned potential)

barrier, reaction energy in kcal/mol
- C=CNC1=NCNC1=S → C=CNC1=NC=[NH+]C1[S-]: 98.8 ± 0.6, +23.6 ± 0.6
- C=CNC1=NCNC1=S → C/C=[NH+]\c1nc[nH]c1[S-]: 70.8 ± 0.7, +6.8 ± 0.7
- N#CC1=CNCO1 → N#CC1[CH-][NH+]=CO1: 64.4 ± 0.5, +35.3 ± 0.5
- C=C1NCC(=O)C1NCC → C=C1[NH2+]CC([O-])=C1NCC: 59.4 ± 0.7, +27.3 ± 0.7
- C=C=C1CCN[C@@H]2NC[C@H]12 → C=[C-]C1=C2C[NH2+]C2NCC1: 86.2 ± 0.7, +63.8 ± 0.7
- S=C1CNSNS1 → [S-]C1CN[S+]=NS1: 66.0 ± 2.1, +35.0 ± 2.1